Loss of acetylene: 12 computed examples (electronic energies, gas phase; products apart; closed-shell steps only)

barrier, reaction energy in eV
C=COC(F)=S → C#C.O=C(F)S: 2.16 ± 0.02, 0.88 ± 0.02
C=COCP(C)C → C#C.CP(C)CO: 3.62 ± 0.02, 1.52 ± 0.02
C=CC/C=C/OCC(=O)O → C#C.C=CCOCC(=O)O: 3.36 ± 0.02, 1.79 ± 0.02
C=COCBr → C#C.OCBr: 3.65 ± 0.02, 1.36 ± 0.02
C=COCOC → C#C.COCO: 3.76 ± 0.01, 1.40 ± 0.01
C=COCF → C#C.OCF: 3.73 ± 0.02, 1.49 ± 0.02
C=COCC#N → C#C.N#CCO: 3.66 ± 0.02, 1.43 ± 0.02
C=COCc1cccs1 → C#C.OCc1cccs1: 3.58 ± 0.03, 1.42 ± 0.03
C=COCCl → C#C.OCCl: 3.65 ± 0.02, 1.35 ± 0.02
C=COCc1ccco1 → C#C.OCc1ccco1: 3.60 ± 0.02, 1.43 ± 0.02
C=COCCF → C#C.OCCF: 3.62 ± 0.02, 1.41 ± 0.02
C=COCCCO → C#C.OCCCO: 3.55 ± 0.01, 1.39 ± 0.01